Calculated barriers (gas phase, electronic energies; relative to separate molecules; closed-shell steps only)

reaction, barrier (kJ/mol)
CCC(F)N(C)OCO>>C=O.CCC(F)N(C)O,230 ± 3
CCC(F)N(C)OCO>>CC/C(F)=N/C.OCO,251 ± 9
CCC(F)N(C)OCO>>CC/C(F)=N\C.OCO,280 ± 3
CC(C)(C=S)C1CC1>>C[C@@H]1S[C@@]1(C)C1CC1,207 ± 2
CC(C)(C=S)C1CC1>>CC(C)=CCCC=S,233 ± 2
CC(C)(C=S)C1CC1>>C=CCC(C)(C)C=S,291 ± 9
CC(C)(C=S)C1CC1>>C=C(C)C1CC1.[CH]S,329 ± 2
C=CC(O)(O)C1(C)CCN1>>C=CC(=O)C1(C)CCN1.O,200 ± 3
C=CC(O)(O)C1(C)CCN1>>CC1=NCC1.CC=C(O)O,247 ± 3
C=CC(O)(O)C1(C)CCN1>>C=C1CCN1.CC=C(O)O,273 ± 3
C=CC(O)(O)C1(C)CCN1>>C=C.C=CC(O)(O)C(C)=N,278 ± 9
C=CC(O)(O)C1(C)CCN1>>CC1=CCN1.CC=C(O)O,284 ± 3
C=CC(O)(O)C1(C)CCN1>>C[C@@H](C(=O)O)[C@@]1(C)CCN1,315 ± 3
C=CC(O)(O)C1(C)CCN1>>CC12CCN1CCC2(O)O,432 ± 3
CCN1C(C)CC1(C)C>>C/C=N/CC.C=C(C)C,259 ± 9
CCN1C(C)CC1(C)C>>C=CC.CCN=C(C)C,274 ± 9
CCN1C(C)CC1(C)C>>CCN1C[C@@H](C)C[C@@H]1C,411 ± 3
C/C(C=O)=N\O.CCN/N=C/N>>CCNN(C=N)C(C)(C=O)NO,104 ± 4
COC1=CCC=C1F>>COC1=C(F)CC=C1,149 ± 2
COC1=CCC=C1F>>COC1=C(F)C=CC1,150 ± 2
C#CC(N)(CC)CCC>>C=C=C(N)CC.C=CC,244 ± 3
C#CC(N)(CC)CCC>>C#C/C(=C/CC)CC.N,313 ± 3
C#CC(N)(CC)CCC>>C#C/C(=C/C)CCC.N,320 ± 3
C#CC(N)(CC)CCC>>C=C1NC1(CC)CCC,375 ± 9
C#CC(N)(CC)CCC>>C=C1[C@@H](C)[C@]1(N)CCC,421 ± 3
C#CC(N)(CC)CCC>>C#CC(=N)CCC.CC,428 ± 3
C#CC(N)(CC)CCC>>C#CC(=N)CC.CCC,444 ± 3
C[C@@]12C[C@]1(C)OCO2>>C=C1CC1(C)OCO,317 ± 1
C[C@@]12C[C@]1(C)OCO2>>C=C1OCOC1(C)C,319 ± 1
C[C@@]12C[C@]1(C)OCO2>>CC1=CC1(C)OCO,325 ± 1
C[C@@]12C[C@]1(C)OCO2>>C[C@@H]1C[C@@]1(C)OC=O,372 ± 8
C/N=C(\F)CN.S=CC1CN1>>C=N[C@@](F)(CN)SC[C@H]1CN1,109 ± 3
C/N=C(\F)CN.S=CC1CN1>>C=N[C@@](F)(CN)[C@@H](S)[C@H]1CN1,152 ± 3
O/C=C1/CN1CO>>C=O.O/C=C1/CN1,184 ± 2
O/C=C1/CN1CO>>C=NC/C(O)=C/O,274 ± 2
NN/C=C(/N)O.SCC1=NC1>>NN[C@@H](C(N)=O)[C@]1(CS)CN1,49 ± 3
F[C@@]12N=N[C@@H]1O2.O=C1N=C(Cl)N2CC1=N2>>O=C1N=C(Cl)N2C[C@@]1([N+]1=N[C@@H]3O[C@@]31F)[N-]2,4 ± 9